Computed activation energies (gas phase, no zero-point energy; ±0.5 kcal/mol)

From C=N/N=C(/N)C=O
1. N[C@]12N=NC[C@H]1O2; barrier 45 kcal/mol
2. NC1N=NCC1=O; barrier 46 kcal/mol
3. C/N=N\C(N)=C=O; barrier 47 kcal/mol
4. C=NNC(=N)C=O; barrier 50 kcal/mol
5. C=NC=O.N#CN; barrier 58 kcal/mol
6. C#[N+]N/C(N)=C/[O-]; barrier 64 kcal/mol

* * *

From C/N=N\C1=CC1
1. C=NN=C1CC1; barrier 31 kcal/mol

* * *

From C[C@H]1C(=O)C(C)(C)[C@@H]1C
1. CC=C(C)C.CC=C=O; barrier 51 kcal/mol
2. C/C=C/C.CC(C)=C=O; barrier 53 kcal/mol
3. C=CC(C)(C)/C(O)=C\C; barrier 64 kcal/mol
4. C[C@H]1C(C)(C)[C@@]1(C)C=O; barrier 72 kcal/mol
5. C=C(C)[C@H](C)[C@@H](C)C=O; barrier 77 kcal/mol
6. C=CC(C)C(C)(C)C=O; barrier 78 kcal/mol